Calculated relative energies of isomers, kJ/mol (gas phase, no zero-point energy; best shapes found; ±1.8 kJ/mol)

C=C1CCNC(C)C1=O < C=C(CC=N)/C(O)=C\C < C=C/C(O)=C(\C)CC=N < C/C=C(/O)C1(C)CC=N1
0, 69, 73, 105

C/C=C/C(=O)[SiH3] < CC/C=C1\O[SiH2]1 < C/C=C\C(=O)[SiH3] < CCC1[SiH2]C1=O < C/C=C/C(O)=[SiH2]
0, 7, 15, 91, 106